Calculated reactions, lowest barriers found (electronic energies, gas phase; products apart; closed-shell steps only)

C/C=C(\O)CC1(C)CCOC1
- CCC(=O)CC1(C)CCOC1: barrier 265 ± 2 kJ/mol, energy change -39 ± 2 kJ/mol
- C/C=C(\O)CC(C)(C)CC=O: barrier 371 ± 9 kJ/mol, energy change -26 ± 2 kJ/mol
CS/C(=C/CO)SN
- C/[S+]=C(/CCO)S[NH-]: barrier 179 ± 2 kJ/mol, energy change 61 ± 2 kJ/mol
- CSC(=S)/C=C/O.N: barrier 221 ± 2 kJ/mol, energy change -33 ± 2 kJ/mol
- C/[S+]=C(\CCO)S[NH-]: barrier 310 ± 2 kJ/mol, energy change 59 ± 2 kJ/mol
- CS[C@H](SN)[C@H]1CO1: barrier 311 ± 2 kJ/mol, energy change 56 ± 2 kJ/mol
- CC(CO)C(=S)SN: barrier 314 ± 9 kJ/mol, energy change -65 ± 2 kJ/mol
C=C[C@]1(C)C[C@H](C)CO1
- C=CC(=C)CC(C)CO: barrier 266 ± 2 kJ/mol, energy change 37 ± 2 kJ/mol
- C=C=C(C)CC(C)CO: barrier 315 ± 2 kJ/mol, energy change 97 ± 2 kJ/mol
- C=C/C(C)=C/C(C)CO: barrier 338 ± 2 kJ/mol, energy change 34 ± 2 kJ/mol
- C=CC(C)(O)CC(=C)C: barrier 356 ± 2 kJ/mol, energy change 37 ± 2 kJ/mol
- C[C@@H]1C[C@@H]2CO[C@@]1(C)C2: barrier 386 ± 2 kJ/mol, energy change -61 ± 2 kJ/mol
- C=C=C(C)OCC(C)C: barrier 500 ± 2 kJ/mol, energy change 112 ± 2 kJ/mol
FC#CC1(Cl)CCCC1
- FC(Cl)=C=C1CCCC1: barrier 206 ± 3 kJ/mol, energy change -58 ± 3 kJ/mol
- Cl.FC#CC1=CCCC1: barrier 217 ± 3 kJ/mol, energy change 54 ± 3 kJ/mol
- F[C]C(Cl)=C1CCCC1: barrier 229 ± 3 kJ/mol, energy change 64 ± 3 kJ/mol
- FC#C[C@H]1CCC[C@H]1Cl: barrier 272 ± 3 kJ/mol, energy change -3 ± 3 kJ/mol
C[C@H]1CO[C@@](O)(S)[C@H](C)C1
- C[C@@H](CO)C[C@@H](C)C(O)=S: barrier 152 ± 3 kJ/mol, energy change 15 ± 3 kJ/mol
- C[C@@H](CO)C[C@@H](C)C(=O)S: barrier 187 ± 3 kJ/mol, energy change 5 ± 3 kJ/mol
- C[C@H]1COC(=S)[C@H](C)C1.O: barrier 190 ± 3 kJ/mol, energy change 38 ± 3 kJ/mol
CC(C)/C(=C(\O)Cl)C(C)(N)[SiH3]
- CC(C)C(=C=O)C(C)(N)[SiH3].Cl: barrier 166 ± 3 kJ/mol, energy change 19 ± 3 kJ/mol
- CC(C)[C@]1([C@@H](O)Cl)[SiH2][C@]1(C)N: barrier 224 ± 3 kJ/mol, energy change 28 ± 3 kJ/mol
- C/C([SiH3])=C(\C(=O)Cl)C(C)C.N: barrier 228 ± 3 kJ/mol, energy change -45 ± 3 kJ/mol
- CC(C)[C@H](C(=O)Cl)[C@@](C)(N)[SiH3]: barrier 240 ± 3 kJ/mol, energy change -84 ± 3 kJ/mol